Calculated relative energies of isomers, kJ/mol (gas phase, electronic energies; best shapes found; from a machine-learned potential, ±3 kJ/mol)

| isomer | energy |
|---|---|
| C=C(C=O)C(C#N)(C=O)OC | 0 |
| COC(C#N)(C=O)C(C)=C=O | 1 |
| COC1=COC(=O)C12CC2=N | 35 |
| COC12COC(=O)C1=CC2=N | 48 |
| COC1(C=O)C(=N)CC1=C=O | 75 |
| CO/C(=C/O)C(=C=O)C=C=N | 113 |

| isomer | energy |
|---|---|
| C=C(CC)C(C)=S | 0 |
| C[C@]12CC[C@@]1(C)S2 | 21 |
| C=CCCC(C)=S | 22 |
| C=C1CCC1(C)S | 45 |
| C[C@]1(S)[C@@H]2C[C@@]21C | 125 |